Lowest calculated barriers found (electronic energies, gas phase; reactants and products apart; ±0.6 kcal/mol)

Reactant: CN[C@]1(N)CCC[C@@H]1O
Product: CN.N=C1CCCC1O
Barrier: 54.4 kcal/mol
Reaction energy: +16.0 kcal/mol

Reactant: CN[C@]1(N)CCC[C@@H]1O
Product: C/N=C1\CCCC1O.N
Barrier: 57.0 kcal/mol
Reaction energy: +10.3 kcal/mol

---

Reactant: C=C1NNP1C.CN(F)C(=O)F
Product: CN(F)C(O)(F)CC1=NNP1C
Barrier: 15.9 kcal/mol
Reaction energy: -22.7 kcal/mol